Calculated barriers for different R in [R]C=CC=C with hydrogen fluoride (addition) (gas phase, electronic energies; relative to separate molecules; closed-shell steps only; lowest routes found; from a machine-learned potential, ±0.6 kcal/mol)

R = trifluoromethyl: C=C/C=C/C(F)(F)F.F → C=CCC(F)C(F)(F)F

| R | barrier (kcal/mol) | reaction energy (kcal/mol) |
|---|---|---|
| methoxy | 37.9 | -14.8 |
| acetamido | 43.4 | -10.2 |
| oxiranyl | 53.0 | -7.9 |
| difluoromethyl | 55.9 | -8.8 |
| trifluoromethyl | 57.1 | -8.0 |